Easiest reactions found, calculated (electronic energies, gas phase; products apart; closed-shell steps only; ±0.018 eV)

reactant: N#CC(=N)C=O
product: N#CC#N.[C-]#[O+].[H][H]
reaction energy: 1.00 eV
barrier: 2.91 eV

reactant: N#CC(=N)C=O
product: N#CC(=N)[C]O
reaction energy: 2.14 eV
barrier: 3.66 eV

reactant: N#CC(=N)C=O
product: C#N.N#CC=O
reaction energy: 0.58 eV
barrier: 4.18 eV

reactant: N#CC(=N)C=O
product: C=O.N#CC#N
reaction energy: 0.78 eV
barrier: 4.76 eV